Lowest calculated barriers found (gas phase, no zero-point energy; reactants and products apart)

C=CNCO
* C=O.CC=N, ΔE 64 ± 1 kJ/mol, Ea = 155 ± 1 kJ/mol  (loss of formaldehyde)
* C=CN.C=O, ΔE 77 ± 2 kJ/mol, Ea = 199 ± 2 kJ/mol  (loss of formaldehyde)
* C=CN=C.O, ΔE 60 ± 1 kJ/mol, Ea = 250 ± 1 kJ/mol  (loss of water)
* C/C=N/CO, ΔE -10 ± 1 kJ/mol, Ea = 276 ± 2 kJ/mol  ([1,3] hydrogen shift)
* C[CH-]/[NH+]=C/O, ΔE 160 ± 2 kJ/mol, Ea = 320 ± 2 kJ/mol  ([1,4] hydrogen shift)
* C=CNC=O.[H][H], ΔE 44 ± 1 kJ/mol, Ea = 340 ± 1 kJ/mol  (loss of hydrogen)
* C1COCN1, ΔE -9 ± 1 kJ/mol, Ea = 359 ± 2 kJ/mol
CB1NS1.O=C(F)SSF
* CB1NSC(F)(SSF)O1, ΔE -216 ± 3 kJ/mol, Ea = 27 ± 3 kJ/mol
* C[B-]1(F)S[NH+]1C(=O)SSF, ΔE -199 ± 3 kJ/mol, Ea = 32 ± 3 kJ/mol
* CB1SN1C(=O)SSF.F, ΔE -45 ± 3 kJ/mol, Ea = 98 ± 3 kJ/mol
* C[B-]12SN1C(O)(F)S[S+]2F, ΔE -70 ± 4 kJ/mol, Ea = 125 ± 3 kJ/mol
[BH3-]O[S+](C)/C=C/N(C)C
* BO[S+](C)[CH-]CN(C)C, ΔE -38 ± 3 kJ/mol, Ea = 73 ± 3 kJ/mol  ([1,5] hydrogen shift)
C=C/C(C=O)=C1\CCC1(C)C
* C/C=C(/C=O)C1=CCC1(C)C, ΔE 1 ± 2 kJ/mol, Ea = 152 ± 2 kJ/mol  ([1,5] hydrogen shift)
* C=C/C(=C/O)[C@@]12CC[C@]1(C)C2, ΔE 60 ± 2 kJ/mol, Ea = 260 ± 2 kJ/mol
* C=C/C(=C/OC)C1=C(C)CC1, ΔE 88 ± 2 kJ/mol, Ea = 314 ± 2 kJ/mol  ([1,5] shift of a group)
C/C=C(\CO)C1CN1C
* C=[N+](C)[CH-]/C(=C/C)CO, ΔE 76 ± 3 kJ/mol, Ea = 203 ± 3 kJ/mol  (ring opening)
* CC[C@@]1([C@H]2CN2C)CO1, ΔE 40 ± 3 kJ/mol, Ea = 304 ± 3 kJ/mol
* C/C=C/C1CN1C.C=O, ΔE 85 ± 3 kJ/mol, Ea = 375 ± 3 kJ/mol  (loss of formaldehyde)
C/C(=C(/N)S)N(C=O)C1=[S+][BH2-]1
* C/C(=C(/[NH3+])[S-])N(C=O)C1=[S+][BH2-]1, ΔE 75 ± 3 kJ/mol, Ea = 132 ± 3 kJ/mol  ([1,3] hydrogen shift)